Calculated barriers (gas phase, electronic energies; relative to separate molecules; machine-learned potential)

C(N=[C:1]=[NH:2])C1CO1.[FH:3]>>C(/N=[C:1](/[NH2:2])[F:3])C1CO1
broken F3–H4; formed C1–F3, N2–H4
barrier 27.3 ± 0.6 kcal/mol

N=C=NC[CH:1]1C[O:2]1.[FH:3]>>N=C=NC[CH:1](C[OH:2])[F:3]
broken C1–O2, F3–H4; formed C1–F3, O2–H4
barrier 41.0 ± 0.6 kcal/mol

OCCN=[C:1]=[NH:2].[SH2:3]>>OCC/N=[C:1](/[NH2:2])[SH:3]
broken S3–H4; formed C1–S3, N2–H4
barrier 20.7 ± 0.5 kcal/mol

ClCCN=[C:1]=[NH:2].[SH2:3]>>ClCC/N=[C:1](/[NH2:2])[SH:3]
broken S3–H4; formed C1–S3, N2–H4
barrier 28.9 ± 0.5 kcal/mol

N=[C:2]=[N:1]CCCl.[SH2:3]>>N=[C:2]([NH:1]CCCl)[SH:3]
broken S3–H4; formed N1–H4, C2–S3
barrier 32.3 ± 0.5 kcal/mol

C=CCCN=[C:1]=[NH:2].[SH2:3]>>C=CCC/N=[C:1](/[NH2:2])[SH:3]
broken S3–H4; formed C1–S3, N2–H4
barrier 27.4 ± 0.6 kcal/mol

C=CCC[N:1]=[C:2]=N.[SH2:3]>>C=CCC[NH:1][C:2](=N)[SH:3]
broken S3–H4; formed N1–H4, C2–S3
barrier 32.3 ± 0.6 kcal/mol

C(C[CH:3]=[CH2:4])N=[C:1]=[NH:2].[SH2:5]>>C1C[CH:3]([CH2:4][SH:5])[C:1]([NH2:2])=N1
broken S5–H6; formed C1–C3, N2–H6, C4–S5
barrier 37.6 ± 0.6 kcal/mol

N=C=NCC[CH:1]=[CH2:2].[SH2:3]>>N=C=NCC[CH:1]([CH3:2])[SH:3]
broken S3–H4; formed C1–S3, C2–H4
barrier 48.3 ± 0.6 kcal/mol

N=C=NCC[CH:1]=[CH2:2].[SH2:3]>>N=C=NCC[CH2:1][CH2:2][SH:3]
broken S3–H4; formed C1–H4, C2–S3
barrier 54.1 ± 0.6 kcal/mol

C(=[N:1]CC[CH:3]=[CH2:4])=[NH:2].[SH2:5]>>C([N:1]1CC[CH2:3][CH2:4]1)#[N:2].[SH2:5]
broken N2–H6, S5–H7; formed N1–C4, C3–H7, H6–S5
barrier 55.5 ± 0.6 kcal/mol

ClCN=[C:1]=[NH:2].[SH2:3]>>ClC/N=[C:1](/[NH2:2])[SH:3]
broken S3–H4; formed C1–S3, N2–H4
barrier 30.8 ± 0.4 kcal/mol

N=[C:2]=[N:1]CCl.[SH2:3]>>N=[C:2]([NH:1]CCl)[SH:3]
broken S3–H4; formed N1–H4, C2–S3
barrier 35.4 ± 0.4 kcal/mol

ClC[N:1]=C=[NH:2].[SH2:3]>>ClC[N:1]([C][NH2:2])[SH:3]
broken S3–H4; formed N1–S3, N2–H4
barrier 37.2 ± 0.4 kcal/mol

C1CC1CN=[C:1]=[NH:2].[SH2:3]>>C1CC1C/N=[C:1](/[NH2:2])[SH:3]
broken S3–H4; formed C1–S3, N2–H4
barrier 26.6 ± 0.6 kcal/mol

N=[C:2]=[N:1]CC1CC1.[SH2:3]>>N=[C:2]([NH:1]CC1CC1)[SH:3]
broken S3–H4; formed N1–H4, C2–S3
barrier 31.2 ± 0.6 kcal/mol

OCN=[C:1]=[NH:2].[SH2:3]>>OC/N=[C:1](/[NH2:2])[SH:3]
broken S3–H4; formed C1–S3, N2–H4
barrier 23.7 ± 0.4 kcal/mol

CCCN=[C:1]=[NH:2].[SH2:3]>>CCC/N=[C:1](/[NH2:2])[SH:3]
broken S3–H4; formed C1–S3, N2–H4
barrier 26.6 ± 0.5 kcal/mol

CCC[N:1]=[C:2]=N.[SH2:3]>>CCC[NH:1][C:2](=N)[SH:3]
broken S3–H4; formed N1–H4, C2–S3
barrier 30.4 ± 0.5 kcal/mol

CCC[N:1]=C=[NH:2].S>>CCC[NH:1]C#[N:2].S
broken N2–H3; formed N1–H3
barrier 64.6 ± 0.7 kcal/mol

C=C(C)CN=[C:1]=[NH:2].[SH2:3]>>C=C(C)C/N=[C:1](/[NH2:2])[SH:3]
broken S3–H4; formed C1–S3, N2–H4
barrier 26.6 ± 0.6 kcal/mol

C[C:1](CN=C=N)=[CH2:2].[SH2:3]>>C[C:1](CN=C=N)([CH3:2])[SH:3]
broken S3–H4; formed C1–S3, C2–H4
barrier 41.7 ± 0.6 kcal/mol

C[C:1](CN=C=N)=[CH2:2].[SH2:3]>>C[CH:1](CN=C=N)[CH2:2][SH:3]
broken S3–H4; formed C1–H4, C2–S3
barrier 49.5 ± 0.7 kcal/mol

CS(=O)(=O)CN=[C:1]=[NH:2].[SH2:3]>>CS(=O)(=O)C/N=[C:1](/[NH2:2])[SH:3]
broken S3–H4; formed C1–S3, N2–H4
barrier 29.2 ± 0.7 kcal/mol

CS(=O)(=O)C[N:1]=[C:2]=N.[SH2:3]>>CS(=O)(=O)C[NH:1][C:2](=N)[SH:3]
broken S3–H4; formed N1–H4, C2–S3
barrier 32.8 ± 0.6 kcal/mol

N=C=NCO[c:1]1cc[cH:2]cc1.O[BH2:3]>>N=C=NCO[C@@H:1]1C=C[C@@H:2]([BH:3]O)C=C1
broken B3–H4; formed C1–H4, C2–B3
barrier 44.4 ± 0.9 kcal/mol

N=C=NCOc1c[cH:2]cc[cH:1]1.O[BH2:3]>>N=C=NCOC1=C[CH:2]([BH:3]O)C=C[CH2:1]1
broken B3–H4; formed C1–H4, C2–B3
barrier 48.5 ± 0.9 kcal/mol

N=C=NCO[c:1]1cc[cH:2]cc1.O[BH2:3]>>N=C=NCO[C:1]1([BH:3]O)C=C[CH2:2]C=C1
broken B3–H4; formed C1–B3, C2–H4
barrier 51.0 ± 0.9 kcal/mol

C(=NC[NH2:2])=[NH:1].O[BH2:3]>>O[BH2-:3][N:1]=C=NC[NH3+:2]
broken N1–H4; formed N1–B3, N2–H4
barrier 29.7 ± 0.5 kcal/mol

B[OH:3].NCN=[C:1]=[NH:2]>>B[O:3]/[C:1](=N\CN)[NH2:2]
broken O3–H4; formed C1–O3, N2–H4
barrier 32.5 ± 0.5 kcal/mol

NCN=C=[NH:1].O[BH2:2]>>NCN=C=[N:1][BH:2]O.[H:3][H:4]
broken N1–H3, B2–H4; formed N1–B2, H3–H4
barrier 33.5 ± 0.5 kcal/mol